Isomers by computed energy, kcal/mol (gas phase, electronic energies; best shapes found; from a machine-learned potential, ±0.6 kcal/mol)

CC1=NCN(C=O)C1  0
C=N/C(C)=C\NC=O  12
C=NC1CN=C(C)O1  15
C=NC1(C)CN=CO1  17
C=NC(=C)C/N=C\O  36

C[Si@@H]1C=C2SC(=O)[C@@H]2C1  0
C[Si@@H]1C=C2SC(=O)[C@H]2C1  0
C[SiH]1CC2=C(C1)C(=O)S2  4
C[SiH]1CC(=S)C(=C=O)C1  4
C[SiH]1C=C(S)C(=C=O)C1  9
O=C1C[SiH]2CC(S)=C1C2  34

CC/C(=C/C=O)CCO  0
CC/C(=C/CO)CC=O  3
CCC1=CCOOCC1  58
C=C/C(=C\COO)CC  70

CPC1(Cl)CSC(O)=N1  0
CP/C(Cl)=N\C(=O)CS  13
CP/C(Cl)=N\C1(O)CS1  30

C/C(F)=N\BO  0
CC(F)/N=B/O  13
OB/N=C/CF  18
OBN1CC1F  25

CC(=P)C(C)=S  0
CPC(C)=C=S  1
C/P=C1/SC1C  4
CP=C=C(C)S  10
C=C=C(S)PC  16
CPC1=C(C)S1  23

CCN1COP(C)C1  0
C=[N+](CC)P(=C)(C)[O-]  16
C=PCN(CC)CO  35

C[C@@H]1[SiH2]CN(C)[C@@]1(N)C=C=N  0
CC[SiH2]CN(C)C(=N)C#CN  13
C[C@@H]1[SiH2]CN(C)[C@@]1(N)C#CN  13
C[C@@H]1[SiH2]CN(C)[C@]12N/C2=C/N  17
C=C[SiH2]CN(C)C(N)=C=CN  24
CC1[SiH2]C[NH+](C)C1(N)C#C[NH-]  38

CC1=CCS[C@@H]1[C@H](C)N  0
C/C=C(C)/C(S)=C(\C)N  11
C/C=C(\C)C(=S)C(C)N  15
C/C=C(/C)C(=S)C(C)N  17
C=C/C(C)=C(\S)C(C)N  17
CC(N)C(=S)C1(C)CC1  22
CC1=CC[C@@]1(S)[C@H](C)N  25

CCC1CCNSC1  0
CCC(C=S)CCN  9
C=NSCC(C)CC  14
C=CC(CC)CSN  16